Calculated start, saddle point and product (electronic energies, gas phase; ±0.7 kcal/mol)

CP(C)C(C)(N)CS → C/C(=C\S)P(C)C.N (loss of ammonia)

Start (Å)
C -1.80 -1.39 0.34
P -0.16 -0.99 1.06
C 0.89 -2.15 0.09
C 0.24 0.66 0.27
C -0.79 1.68 0.75
N 1.60 0.96 0.74
C 0.27 0.61 -1.26
S 0.83 2.14 -2.07
H -1.83 -1.31 -0.74
H -2.57 -0.74 0.77
H -2.05 -2.41 0.62
H 0.57 -2.25 -0.94
H 1.92 -1.79 0.12
H 0.85 -3.13 0.57
H -0.85 1.68 1.84
H -0.50 2.68 0.43
H -1.79 1.47 0.35
H 1.61 0.97 1.75
H 1.85 1.90 0.44
H -0.73 0.43 -1.65
H 0.92 -0.19 -1.60
H 2.14 1.92 -1.93

Saddle point (Å), 66 kcal/mol above the start
C -1.95 -1.22 0.41
P -0.26 -0.96 1.07
C 0.64 -2.24 0.11
C 0.19 0.64 0.19
C -0.72 1.74 0.70
N 1.64 0.92 0.60
C 0.47 0.46 -1.30
S 0.59 2.05 -2.16
H -1.98 -1.10 -0.67
H -2.65 -0.53 0.87
H -2.25 -2.23 0.67
H 0.41 -2.22 -0.95
H 1.72 -2.11 0.23
H 0.37 -3.20 0.54
H -0.77 1.77 1.79
H -0.38 2.71 0.33
H -1.73 1.59 0.32
H 1.93 0.58 1.51
H 1.85 1.91 0.49
H -0.25 -0.17 -1.81
H 1.88 0.40 -0.41
H 1.85 1.96 -2.61

Product (Å), 9 kcal/mol from the start
C -2.09 -1.42 0.65
P -0.27 -1.20 0.59
C 0.13 -2.31 -0.81
C -0.19 0.45 -0.18
C -0.80 1.56 0.63
N 2.34 1.54 1.66
C 0.45 0.67 -1.33
S 0.64 2.29 -2.01
H -2.55 -1.26 -0.33
H -2.53 -0.73 1.36
H -2.31 -2.43 0.99
H -0.47 -2.08 -1.70
H 1.19 -2.25 -1.06
H -0.09 -3.33 -0.50
H -0.76 1.34 1.70
H -0.28 2.50 0.47
H -1.85 1.70 0.36
H 3.31 1.58 1.94
H 2.31 1.75 0.67
H 0.87 -0.13 -1.92
H 2.04 0.58 1.76
H 1.50 1.94 -2.97

Changing bonds at start, saddle and product (Å; atoms numbered as listed): C4–N6 1.47, 1.53, 3.31; C7–H21 1.09, 1.67, 3.48; N6–H21 2.70, 1.16, 1.01


N[C@@H]1CO[C@@]1(F)[C@H](S)N=O → N[C@@H]1CO[C@@]1(F)[C@H]([S-])[NH+]=O ([1,3] hydrogen shift)

Start (Å)
N 1.35 -0.26 -1.77
C 0.45 -0.75 -0.78
C -0.90 -1.29 -1.26
O -1.58 -0.52 -0.23
C -0.43 0.20 0.07
F -0.47 1.46 -0.51
C -0.17 0.36 1.55
S -1.31 1.45 2.41
N 1.22 0.92 1.72
O 1.91 0.22 2.42
H 2.23 0.02 -1.36
H 0.96 0.55 -2.23
H 0.97 -1.47 -0.13
H -1.09 -2.35 -1.15
H -1.18 -0.95 -2.25
H -0.22 -0.62 2.03
H -1.20 2.46 1.53

Saddle point (Å), 26 kcal/mol above the start
N 1.29 -0.33 -1.79
C 0.39 -0.82 -0.80
C -0.95 -1.38 -1.29
O -1.66 -0.61 -0.27
C -0.52 0.14 0.01
F -0.57 1.38 -0.59
C -0.30 0.33 1.49
S -1.36 1.47 2.36
N 0.86 1.28 1.75
O 1.77 0.91 2.46
H 2.18 -0.05 -1.39
H 0.91 0.48 -2.27
H 0.90 -1.52 -0.15
H -1.13 -2.45 -1.18
H -1.23 -1.05 -2.29
H -0.11 -0.61 1.99
H 0.08 2.24 2.03

Product (Å), 14 kcal/mol from the start
N 1.29 -0.35 -1.77
C 0.37 -0.83 -0.79
C -0.99 -1.33 -1.30
O -1.67 -0.56 -0.26
C -0.51 0.13 0.05
F -0.51 1.40 -0.52
C -0.31 0.29 1.54
S -1.50 1.26 2.45
N 0.68 1.30 1.86
O 1.63 1.12 2.64
H 2.18 -0.11 -1.36
H 0.93 0.47 -2.24
H 0.86 -1.56 -0.15
H -1.21 -2.39 -1.21
H -1.25 -0.96 -2.29
H -0.01 -0.64 2.01
H 0.54 2.21 1.43

Bond lengths, start to saddle to product (Å; atoms in order): S8–H17 1.34, 1.67, 2.47; N9–H17 2.87, 1.27, 1.02


[NH+]#CN(CCN)[B-](F)(F)F → N#CN(CC[NH3+])[B-](F)(F)F ([1,6] hydrogen shift)

Start (Å)
C -0.42 0.39 1.00
N -0.53 -0.72 0.03
C -1.00 -0.51 -1.10
N -1.60 -0.44 -2.14
C 0.74 1.29 0.64
N 0.51 1.88 -0.68
H -0.28 -0.07 1.97
H -1.36 0.95 1.01
H -1.14 -0.11 -2.97
H 1.64 0.68 0.60
H 0.87 2.03 1.44
H 1.38 2.17 -1.09
H -0.08 2.69 -0.61
B 0.22 -2.18 0.40
F 0.07 -2.93 -0.72
F 1.51 -1.83 0.68
F -0.46 -2.63 1.49

Saddle point (Å), 19 kcal/mol above the start
C -0.51 0.34 0.94
N -0.70 -0.91 0.16
C -1.04 -0.62 -1.02
N -1.25 -0.04 -2.05
C 0.64 1.17 0.36
N 0.35 1.71 -1.00
H -0.25 0.04 1.95
H -1.44 0.90 0.97
H -0.40 0.78 -1.83
H 1.51 0.52 0.27
H 0.89 1.98 1.05
H 1.21 2.02 -1.43
H -0.25 2.52 -0.93
B 0.18 -2.23 0.56
F -0.05 -3.12 -0.45
F 1.49 -1.79 0.61
F -0.27 -2.62 1.78

Product (Å), -2 kcal/mol from the start
C -0.84 0.27 0.96
N -0.92 -0.78 -0.06
C -1.40 -0.31 -1.21
N -1.78 0.23 -2.17
C 0.46 1.07 0.86
N 0.82 1.25 -0.59
H -0.87 -0.20 1.94
H -1.70 0.93 0.86
H 1.13 0.31 -0.93
H 1.29 0.52 1.30
H 0.37 2.05 1.32
H 1.57 1.92 -0.71
H 0.02 1.52 -1.16
B 0.21 -1.86 -0.10
F -0.19 -2.97 -0.76
F 1.33 -1.27 -0.81
F 0.61 -2.06 1.20

Bond lengths, start to saddle to product (Å; atoms in order): N4–H9 1.01, 1.21, 3.16; N6–H9 3.45, 1.45, 1.05